Calculated reaction energies (gas phase, no zero-point energy; products apart; machine-learned potential, ±0.02 eV)

CC1=C(CCN)[CH2:1][CH2:2]1 → CC(C(CCN)=[CH2:1])=[CH2:2] (ring opening): broken C1-C2; reaction energy -0.30 eV

C[C:1]1=C([CH2:2][CH2:3][NH2:4])CC1 → C[CH:1]1CCC1=[CH2:2].[CH2:3]=[NH:4] (fragmentation): broken C2-C3, N4-H5; formed C1-H5; reaction energy 1.02 eV

CC1=C([CH2:1][CH2:2][NH2:3])CC1 → CC1=C([CH:1]=[CH2:2])CC1.[NH3:3] (loss of ammonia): broken C1-H4, C2-N3; formed N3-H4; reaction energy 0.44 eV

C[C:1]1=[C:2](CC[NH2:3])CC1 → C[C@H:1]1CC[C@@:2]12CC[NH:3]2 (rearrangement): broken N3-H4; formed C1-H4, C2-N3; reaction energy 0.24 eV

C[C:1]1=[C:2](CC[NH2:3])CC1 → C[C@:1]12CC[C@@H:2]1CC[NH:3]2 (rearrangement): broken N3-H4; formed C1-N3, C2-H4; reaction energy 0.53 eV

NCCC1=[C:2]([CH3:1])[CH2:3]C1 → NCCC(C[CH3:3])=[C:2]=[CH2:1] (rearrangement): broken C1-H4, C2-C3; formed C3-H4; reaction energy 0.32 eV